Ring closure (ring of 5), calculated barrier and reaction energy (gas phase, electronic energies; machine-learned potential)

barrier, reaction energy in kcal/mol
CC=C=C([SiH3])P(F)C(C)N | C/C=C1/[NH2+]C(C)P(F)[C-]1[SiH3] | 23 ± 1 | 4 ± 1
C=C=CP(C#CCC)CN | C=C1C=P(=C=[C-]CC)C[NH2+]1 | 30 ± 1 | 15 ± 1
C#CN([SiH3])C(=C)CC | CCC1=[N+]([SiH3])[C-]=CC1 | 43 ± 1 | 12 ± 1
C=N/C(=N/N)C(=C)C(C)(C)N | CC(C)(N)C1=C(N=[NH2+])[N-]CC1 | 54 ± 2 | 16 ± 2